Calculated reactions (gas phase, no zero-point energy; closed-shell steps only; machine-learned potential, ±0.8 kcal/mol)

From C[Si](C)(C)c1cccc(Br)c1
- Brc1ccccc1.C=[Si](C)C: Ea = 90 kcal/mol
- C[Si](C)(C)c1ccc(Br)cc1: Ea = 93 kcal/mol
From O=C(O)c1cccc(Cl)c1
- Clc1ccccc1.O=C=O: Ea = 75 kcal/mol
- O=C=C1C=C(Cl)C=CC1O: Ea = 86 kcal/mol